Calculated relative energies of isomers, eV (gas phase, no zero-point energy; best shapes found; from a machine-learned potential, ±0.02 eV)

C[C@H]1CC(=N)[C@](C)(CN)C1 < CC(C)CC(C)(C#N)CN < CC(C)CC1(C)CNC1=N
0.00, 0.06, 0.68

CC(F)CCCB=S < CC1(F)CCCB1S < CCCC(C)(F)B=S < CC(F)CC/C=B\S
0.00, 0.06, 0.27, 1.76

C=C/N=C/CC < C/C=C\N=C/C < C=C/N=C\CC < C=C/C=N\CC < C[C@H]1C=N[C@@H]1C < C/C=C\N1CC1
0.00, 0.04, 0.16, 0.18, 0.27, 0.89

C=NC(=C)C(C)Br < C=N/C(=C/C)CBr < C=C/C(CBr)=N\C < CC1CN=C1CBr < CC1C/C1=N\CBr
0.00, 0.05, 0.07, 0.12, 0.87

C=C(NN)C(=C)C(C)N < C=C1[C@H](C)N[C@]1(C)NN < C[C@@H]1N2[C@]1(C)[C@@]2(C)NN
0.00, 0.38, 1.14

CC[C@H]1NC[C@H](C)N=C1C < C=C1N[C@@H](C)CN[C@@H]1CC < CC/C=C(\C)NC(C)C=N < C/C=C/C(C)=N\C(C)CN < C=NC(CC)/C(C)=N\CC < C=N[C@H](CC)[C@@H](C)/N=C\C
0.00, 0.29, 0.61, 0.62, 0.91, 0.93